Calculated start, saddle point and product (gas phase, no zero-point energy; ±0.6 kcal/mol)

CC(C)C(O)COO → C=O.CC(C)C=O.O

Reactant (Å):
C -0.392 -2.167 0.636
C 0.444 -0.946 0.268
C 1.305 -1.254 -0.954
C -0.469 0.255 0.035
O -1.290 0.390 1.184
C 0.309 1.532 -0.229
O -0.473 2.569 -0.813
O -1.468 2.982 0.163
H 0.255 -3.026 0.809
H -0.982 -1.987 1.530
H -1.076 -2.418 -0.177
H 1.094 -0.707 1.115
H 2.068 -0.499 -1.138
H 0.687 -1.338 -1.851
H 1.815 -2.207 -0.817
H -1.087 0.053 -0.851
H -1.726 1.244 1.120
H 1.071 1.373 -0.989
H 0.778 1.886 0.693
H -1.138 3.859 0.384

Transition state (Å), 36.5 kcal/mol above it:
C -0.413 -2.133 0.655
C 0.478 -0.920 0.370
C 1.422 -1.212 -0.788
C -0.434 0.252 0.117
O -1.098 0.663 1.174
C 0.580 1.719 -0.392
O -0.197 2.731 -0.509
O -2.159 2.412 -0.086
H 0.204 -2.996 0.898
H -1.086 -1.934 1.486
H -1.012 -2.382 -0.222
H 1.050 -0.691 1.271
H 2.183 -0.442 -0.907
H 0.870 -1.297 -1.727
H 1.932 -2.159 -0.618
H -1.008 0.233 -0.816
H -1.708 1.439 0.820
H 0.967 1.296 -1.324
H 1.253 1.698 0.472
H -2.100 3.315 0.244

Product (Å), at -44.6 kcal/mol:
C -0.703 -2.779 0.522
C 0.407 -1.751 0.306
C 1.258 -2.110 -0.911
C -0.218 -0.406 0.086
O -0.066 0.554 0.810
C 0.572 4.131 0.550
O -0.444 4.714 0.257
O -1.837 2.257 -0.725
H -0.268 -3.769 0.656
H -1.299 -2.543 1.402
H -1.367 -2.820 -0.343
H 1.030 -1.680 1.197
H 2.074 -1.403 -1.050
H 0.651 -2.115 -1.817
H 1.683 -3.104 -0.788
H -0.861 -0.319 -0.811
H -1.308 1.828 -0.043
H 0.698 3.057 0.353
H 1.409 4.655 1.033
H -1.690 3.195 -0.567

Changing bonds at start, saddle and product (Å; atoms numbered as listed): C4–C6 1.52, 1.85, 4.63; O5–H17 0.96, 1.05, 1.97; O7–O8 1.45, 2.03, 2.99; O8–H17 2.00, 1.40, 0.96


C=CC12CNCN1CP2C → C=PCN1CNC/C1=C/C

Reactant (Å):
C -0.507 -1.837 -1.605
C -1.152 -1.122 -0.684
C -0.510 -0.127 0.215
C -0.810 -0.417 1.706
N 0.457 -0.086 2.357
C 1.456 -0.558 1.393
N 0.982 -0.040 0.124
C 1.121 1.436 0.030
P -0.705 1.706 -0.227
C -0.753 1.618 -2.062
H -1.030 -2.550 -2.226
H 0.561 -1.718 -1.735
H -2.223 -1.245 -0.555
H -1.073 -1.478 1.812
H -1.625 0.190 2.096
H 0.547 -0.537 3.258
H 2.448 -0.173 1.625
H 1.493 -1.654 1.330
H 1.467 1.884 0.962
H 1.761 1.743 -0.798
H -0.095 0.846 -2.458
H -0.448 2.592 -2.446
H -1.771 1.426 -2.398

Transition state (Å), 37.3 kcal/mol above it:
C -0.602 -1.135 -1.998
C -1.047 -1.187 -0.660
C -0.425 -0.460 0.337
C -0.792 -0.584 1.813
N 0.425 -0.104 2.474
C 1.501 -0.490 1.555
N 0.996 -0.105 0.249
C 1.043 1.354 0.030
P -0.744 1.748 -0.321
C -0.761 1.571 -2.042
H -1.147 -1.714 -2.733
H 0.473 -1.102 -2.139
H -2.058 -1.525 -0.452
H -1.021 -1.631 2.045
H -1.647 0.033 2.083
H 0.540 -0.515 3.391
H 2.428 0.035 1.783
H 1.686 -1.571 1.547
H 1.363 1.884 0.930
H 1.704 1.610 -0.799
H -0.823 0.150 -2.224
H 0.159 1.735 -2.593
H -1.657 1.901 -2.558

Product (Å), at 9.2 kcal/mol:
C -0.509 -1.196 -2.096
C -1.048 -1.250 -0.701
C -0.377 -0.892 0.399
C -0.847 -1.073 1.823
N -0.015 -0.108 2.543
C 1.264 -0.174 1.838
N 0.897 -0.280 0.432
C 1.043 0.935 -0.364
P -0.382 2.144 -0.181
C -0.501 2.706 -1.740
H -0.959 -1.976 -2.708
H 0.570 -1.347 -2.098
H -2.050 -1.635 -0.556
H -0.676 -2.108 2.145
H -1.906 -0.845 1.931
H 0.088 -0.362 3.516
H 1.865 0.716 2.018
H 1.850 -1.060 2.120
H 1.961 1.433 -0.055
H 1.152 0.684 -1.418
H -0.717 -0.239 -2.585
H 0.108 2.347 -2.563
H -1.223 3.476 -1.981

Bond lengths, start to saddle to product (Å; atoms in order): C3–P9 1.90, 2.33, 3.09; C10–H21 1.09, 1.43, 3.07; C1–H21 2.85, 1.32, 1.09


CS[Si](C)(Cl)C(=S)S → CS[Si](C)(Cl)SC=S

Reactant (Å):
C -1.865 -1.226 0.748
S -0.684 -1.848 -0.492
Si 0.794 -0.344 -0.447
C 1.508 -0.005 1.219
Cl 2.254 -1.039 -1.707
C 0.092 1.242 -1.188
S -0.827 2.161 -0.193
S 0.385 1.559 -2.857
H -1.385 -1.090 1.712
H -2.315 -0.294 0.419
H -2.631 -1.991 0.835
H 1.985 -0.906 1.603
H 0.735 0.318 1.914
H 2.254 0.786 1.148
H -0.384 2.658 -2.926

Transition state (Å), 54.7 kcal/mol above it:
C -1.979 -0.968 0.076
S -0.604 -1.671 -0.895
Si 0.903 -0.278 -0.385
C 1.273 -0.218 1.423
Cl 2.579 -0.885 -1.378
C 0.417 1.444 -1.046
S 0.195 2.704 0.100
S 0.553 1.673 -2.792
H -1.720 -0.884 1.128
H -2.284 0.002 -0.310
H -2.809 -1.661 -0.029
H 1.609 -1.202 1.749
H 0.398 0.072 2.002
H 2.060 0.509 1.620
H -0.674 1.343 -1.469

Product (Å), at -9.0 kcal/mol:
C -1.885 -1.317 0.123
S -0.384 -2.091 -0.558
Si 0.995 -0.502 -0.603
C 1.757 -0.016 1.005
Cl 2.478 -1.217 -1.821
C -0.606 2.195 -0.759
S -1.015 2.023 0.801
S 0.310 1.172 -1.811
H -1.723 -0.955 1.134
H -2.216 -0.504 -0.516
H -2.637 -2.101 0.132
H 2.457 -0.803 1.288
H 1.005 0.096 1.783
H 2.303 0.921 0.904
H -0.923 3.080 -1.310

Bond lengths, start to saddle to product (Å; atoms in order): Si3–C6 1.89, 1.91, 3.14; S8–H15 1.34, 1.83, 2.33; Si3–S8 3.10, 3.12, 2.17; C6–H15 2.29, 1.18, 1.09